Loss of acetone, calculated barrier and reaction energy (gas phase, electronic energies; products apart; closed-shell steps only; ±2 kJ/mol)

(barrier, reaction energy; kJ/mol)
CNOC(C)(C)N=C=S | CC(C)=O.CNSC#N | 217 | -47
C=C(C)OCNC | C=NC.CC(C)=O | 149 | 17
C/C(=C\S)C(C)(C)O | C/C=C\S.CC(C)=O | 335 | 48
CC(=O)C(=S)C(C)(C)O | CC(C)=O.CC(O)=C=S | 196 | 133